Easiest reactions found, calculated (gas phase, no zero-point energy; reactants and products apart)

**NCOC(N)O**
  NC=O.NCO   Ea = 36.7 ± 0.4 kcal/mol   energy change -0.2 ± 0.4 kcal/mol
  N.NCOC=O   Ea = 42.4 ± 0.4 kcal/mol   energy change -3.8 ± 0.4 kcal/mol
  N=COCN.O   Ea = 50.1 ± 0.4 kcal/mol   energy change 7.5 ± 0.4 kcal/mol
  C=N.NC(O)O   Ea = 51.9 ± 0.4 kcal/mol   energy change 16.9 ± 0.4 kcal/mol
  N=CO.NCO   Ea = 55.5 ± 0.4 kcal/mol   energy change 10.5 ± 0.4 kcal/mol

**C=C1NCC1=N.CC(CN)N1OO1**
  CC(CNCC1=C([NH-])C[NH2+]1)N1OO1   Ea = 39.8 ± 0.9 kcal/mol   energy change 21.3 ± 0.9 kcal/mol